Calculated reactions (gas phase, electronic energies; relative to separate molecules; closed-shell steps only; from a machine-learned potential)

Start: C=C=C[C@@H]1N=C(F)C[C@@]1(O)Cl

| product | barrier (kJ/mol) |
|---|---|
| C=C=CC1N=C(F)CC1=O.Cl | 158 ± 3 |
| C=C/C=C\N=C(\F)CC(=O)Cl | 164 ± 3 |
| C=C[C@H]1[C@@H]2N1C(F)=C[C@@]2(O)Cl | 212 ± 3 |
| C=C1C[C@@H]2N=C(F)C[C@]2(Cl)O1 | 269 ± 3 |
| C=C=CC(NC(=C)F)C(=O)Cl | 293 ± 3 |

* * *

Start: CS[C@@H]1OC=NO[C@H]1Cl

| product | barrier (kJ/mol) |
|---|---|
| CS/C=C/Cl.O=CN=O | 242 ± 3 |
| CS/C=C(\Cl)ONC=O | 289 ± 3 |
| CS[C@@H]1O[C]NO[C@H]1Cl | 310 ± 3 |
| CS/C(=C\Cl)OCN=O | 384 ± 3 |

* * *

Start: C=C1CNC1=C.NC[SiH]1CO1

| product | barrier (kJ/mol) |
|---|---|
| CC1=C(C[Si]2(CN)CO2)NC1 | 94 ± 3 |
| CC1=C(C[Si]2(CN)CO2)CN1 | 101 ± 3 |
| CC1=C(C[C@@H](N)[Si@@H]2CO2)CN1 | 156 ± 9 |

* * *

Start: CCC(CN)CSC(=O)F

| product | barrier (kJ/mol) |
|---|---|
| C=C(CC)CN.OC(F)=S | 228 ± 3 |
| CCC(CN)CSF.[C-]#[O+] | 337 ± 3 |
| C[C@@H]1[C@H](CN)CS[C@@]1(O)F | 370 ± 3 |
| CCC(N)CCSC(=O)F | 449 ± 3 |
| NC[C@@H]1CCO[C@@H](F)SC1 | 452 ± 3 |